Lowest calculated barriers found (gas phase, electronic energies; reactants and products apart; closed-shell steps only; machine-learned potential)

Reactions of SCC(S)ON1CC1

| product | barrier (kcal/mol) | reaction energy (kcal/mol) | kind |
|---|---|---|---|
| ON1CC1.S=CCS | 40.2 ± 0.6 | 17.3 ± 0.6 |  |
| S.S/C=C/ON1CC1 | 57.9 ± 0.6 | 22.5 ± 0.6 | loss of hydrogen sulfide |
| C1=NC1.OC(S)CS | 59.0 ± 2.1 | -6.9 ± 0.6 |  |
| C=C(S)ON1CC1.S | 76.4 ± 0.6 | 19.8 ± 0.6 | loss of hydrogen sulfide |

* * *

Reactions of CC1=NBON1.COc1no[nH]sn1S

| product | barrier (kcal/mol) | reaction energy (kcal/mol) | kind |
|---|---|---|---|
| COc1no[nH]sn1SN1BONC1C | 52.8 ± 1.1 | -12.3 ± 1.1 | addition |
| COc1non(N2BONC2C)sn1S | 71.6 ± 1.1 | 9.7 ± 1.1 | addition |

* * *

Reactions of C#C[C@H]1NS[C@@H]1C

| product | barrier (kcal/mol) | reaction energy (kcal/mol) | kind |
|---|---|---|---|
| C#CC=N.CC=S | 50.2 ± 2.1 | 7.8 ± 0.5 | retro-[2+2] cycloaddition |
| CC1S[NH+]2C=[C-]C12 | 55.6 ± 0.5 | 50.9 ± 0.5 | ring closure (ring of 4) |
| C=C=CNSC=C | 63.4 ± 0.5 | -0.7 ± 0.5 |  |